Loss of acetaldehyde, calculated reaction energy (gas phase, electronic energies; products apart; closed-shell steps only; ±0.6 kcal/mol)

reaction energy in kcal/mol
CCC#C[C@@H](C)C[C@@H](C)O>>CC=O.CCC#CC(C)C  15.2
CCOC1(C)CC=N1>>CC1=NCC1.CC=O  6.6
CCOC/N=C(\C)CO>>C=NC(C)CO.CC=O  11.6
C=NC(C)(OCC)/C(C)=C/C>>C/C=C(C)/C(C)=N/C.CC=O  3.0
CCOC(CCN)OCO>>CC=O.NCCCOCO  11.2
CC(=O)N(C1=CC1)C(C)(C)Cl>>CC(C)(Cl)N=C1C=C1.CC=O  27.8
C=CC(OCC)[SiH2]CN>>C/C=C\[SiH2]CN.CC=O  -0.8
C[C@@H](N)C1([C@@H](C)O)CCC1>>CC(N)C1CCC1.CC=O  17.6
CSNCCC=O>>C=NSC.CC=O  18.6
C=CC(OCC)[SiH2]CN>>C/C=C/[SiH2]CN.CC=O  -1.8
CC(O)OP(C)CC#N>>CC=O.CP(O)CC#N  10.8
C=C=C(OCC)C(=S)CC>>CC#CC(=S)CC.CC=O  3.8